[R]C1CO1 with ammonia: calculated barriers against R (gas phase, electronic energies; relative to separate molecules; lowest routes found; ±0.4 kcal/mol)

R = fluoromethyl: FCC1CO1.N → NC(CO)CF

| R | barrier relative to R = H (kcal/mol) | reaction energy (kcal/mol) |
|---|---|---|
| H | 0.0 | -29.8 |
| methoxycarbonyl | -0.7 | -31.6 |
| fluoromethyl | -1.0 | -30.3 |
| isopropenyl | -2.3 | -27.0 |
| aminomethyl | -1.2 | -29.3 |
(R = H: 52.7 kcal/mol)